Computed barriers and reaction energies (electronic energies, gas phase; reactants and products apart; closed-shell steps only; from a machine-learned potential)

C/C(Cl)=C(\O[PH2:3])C(=O)[C:1](C)=[O:2]>>C/C(Cl)=C1\O[PH:3][C:1](C)([OH:2])C1=O
broken P3-H4; formed C1-P3, O2-H4
Ea = 41.4 ± 0.8 kcal/mol, ΔE -16.7 ± 0.8 kcal/mol

CC(C(/C(O[PH2:3])=C(/C)Cl)=[O:2])=[O:1]>>C/C(=C1\C(=C(\C)Cl)O[PH:3][O:2]1)[OH:1]
broken P3-H4; formed O1-H4, O2-P3
Ea = 54.9 ± 0.8 kcal/mol, ΔE -19.9 ± 0.8 kcal/mol

CC(=O)C(/C(OP)=C(\Cl)[CH3:2])=[O:1]>>CC(=O)/C(=C(/OP)C(Cl)=[CH2:2])[OH:1]
broken C2-H3; formed O1-H3
Ea = 75.3 ± 0.8 kcal/mol, ΔE 3.0 ± 0.8 kcal/mol

CCC(CF)(CS)[N:1]([CH3:2])[OH:3]>>CCC(CF)(CS)[N:1]=[CH2:2].[OH2:3]
broken N1-O3, C2-H4; formed O3-H4
Ea = 58.3 ± 0.7 kcal/mol, ΔE -22.6 ± 0.7 kcal/mol

CC[C:1](CF)([CH2:2]S)[N:3](C)O>>CC/[C:1](CF)=[CH:2]\S.C[NH:3]O
broken C1-N3, C2-H4; formed N3-H4
Ea = 63.5 ± 0.7 kcal/mol, ΔE 16.7 ± 0.7 kcal/mol

CC[C:1](CF)(N(C)O)[CH2:2][SH:3]>>CC[CH:1](CF)N(C)O.[CH2:2]=[S:3]
broken C1-C2, S3-H4; formed C1-H4
Ea = 81.5 ± 0.7 kcal/mol, ΔE 25.5 ± 0.7 kcal/mol

CC[C:1](CF)(CS)[N:2](C)[OH:3]>>CC[CH:1](CF)CS.C[N:2]=[O:3]
broken C1-N2, O3-H4; formed C1-H4
Ea = 108.1 ± 0.7 kcal/mol, ΔE 20.1 ± 0.7 kcal/mol

CNC[C:1](=O)[Cl:2].NC(=O)[C:3]1=C[S:4]1>>CNC[C:1](=O)[S:4]/C=[C:3](/C(N)=O)[Cl:2]
broken C1-Cl2, C3-S4; formed C1-S4, Cl2-C3
Ea = 21.4 ± 0.9 kcal/mol, ΔE -54.6 ± 0.9 kcal/mol

CNC[C:1](=O)[Cl:2].O=C(C1=CS1)[NH2:3]>>CNC[C:1](=O)[NH:3]C(=O)C1=CS1.[ClH:2]
broken C1-Cl2, N3-H4; formed C1-N3, Cl2-H4
Ea = 23.6 ± 0.8 kcal/mol, ΔE -2.4 ± 0.8 kcal/mol

FSS[C@@:1]12C[C@@H:2]1[CH2:3][O:4][O:5]2>>FSS[C:1](C[CH2:2][CH:3]=[O:4])=[O:5]
broken C1-C2, C3-H6, O4-O5; formed C2-H6
Ea = 19.9 ± 2.1 kcal/mol, ΔE -82.0 ± 0.7 kcal/mol

FSS[C@:1]12C[C@H:2]1C[O:3][O:4]2>>FSS[C:1](C[CH:2]1C[O:3]1)=[O:4]
broken C1-C2, O3-O4; formed C2-O3
Ea = 21.7 ± 2.1 kcal/mol, ΔE -58.3 ± 0.6 kcal/mol

F[S:1][S:2][C@:3]12OOC[C@H]1[CH2:4]2>>F[S:1][CH2:4]C1COO[C:3]1=[S:2]
broken S1-S2, C3-C4; formed S1-C4
Ea = 47.4 ± 0.6 kcal/mol, ΔE -13.7 ± 0.6 kcal/mol